Easiest reactions found, calculated (electronic energies, gas phase; relative to the pair in contact; products in contact; closed-shell steps only)

**CC(=O)[O-].O=C/C=C\c1ccc(Cl)cc1**

| product | barrier (eV) | reaction energy (eV) | kind |
|---|---|---|---|
| CC(=O)OC(/C=C/[O-])c1ccc(Cl)cc1 | 0.63 ± 0.05 | 0.45 ± 0.05 | addition |

---

**CC(=O)[O-].CS(=O)/C=C/C=O**

| product | barrier (eV) | reaction energy (eV) | kind |
|---|---|---|---|
| CC(=O)OC(/C=C/[O-])S(C)=O | 0.40 ± 0.03 | 0.03 ± 0.04 | addition |

---

**CN(C)/C=C/C=O.[OH-]**

| product | barrier (eV) | reaction energy (eV) | kind |
|---|---|---|---|
| O.[CH2-]N(C)/C=C/C=O | 0.41 ± 0.02 | 0.30 ± 0.02 | hydrogen transfer between molecules |
| CN(C)C=C=C[O-].O | 0.67 ± 0.02 | 0.51 ± 0.02 | hydrogen transfer between molecules |
| C/N=C/C=C/[O-].CO | 1.38 ± 0.02 | -0.52 ± 0.02 | substitution at carbon |

---

**C=CC=O.C=[NH2+]**

| product | barrier (eV) | reaction energy (eV) | kind |
|---|---|---|---|
| C1=COC[NH2+]C1 | 0.81 ± 0.02 | -0.62 ± 0.02 | [4+2] cycloaddition |
| C=CC(O)[NH+]=C | 0.91 ± 0.02 | -0.22 ± 0.02 | addition |
| C=[NH+]C/C=C\O | 1.02 ± 0.02 | -0.49 ± 0.02 | addition |
| O=CC1C[NH2+]C1 | 2.10 ± 0.02 | -0.43 ± 0.02 | [2+2] cycloaddition |
| C=[NH+]CCC=O | 2.36 ± 0.02 | -0.74 ± 0.02 | addition |

---

**NC/C=C/C=O.[C-]#N**

| product | barrier (eV) | reaction energy (eV) | kind |
|---|---|---|---|
| N#CC(/C=C\[O-])CN | 0.51 ± 0.02 | -0.75 ± 0.02 | addition |
| N#CC([O-])/C=C/CN | 0.58 ± 0.02 | 0.32 ± 0.02 | addition |
| C#N.N/C=C/C=C\[O-] | 0.76 ± 0.03 | 0.23 ± 0.02 | hydrogen transfer between molecules |
| [C-]#[N+]C(/C=C\[O-])CN | 0.80 ± 0.03 | 0.19 ± 0.02 | addition |
| C#N.NCC=C=C[O-] | 1.17 ± 0.03 | 1.11 ± 0.02 | hydrogen transfer between molecules |

---

**N#Cc1ccc(/C=C/C=O)cc1.[Cl-]**

| product | barrier (eV) | reaction energy (eV) | kind |
|---|---|---|---|
| O=C/C=C/c1ccc(Cl)cc1.[C-]#N | 2.69 ± 0.04 | 1.66 ± 0.04 | substitution at carbon |

---

**CSCN.[OH-]**

| product | barrier (eV) | reaction energy (eV) | kind |
|---|---|---|---|
| C=N.C[S-].O | 0.13 ± 0.02 | -0.22 ± 0.02 | loss of water |
| CO.NC[S-] | 1.34 ± 0.02 | -0.60 ± 0.02 | substitution at carbon |
| C[S-].NCO | 1.38 ± 0.02 | -0.32 ± 0.02 | substitution at carbon |

---

**C=[NH2+].CC(=O)CN**

| product | barrier (eV) | reaction energy (eV) | kind |
|---|---|---|---|
| C=N.CC(=O)C[NH3+] | 0.08 ± 0.02 | -0.03 ± 0.02 | hydrogen transfer between molecules |

---

**C=[O+]C.COCCN**

| product | barrier (eV) | reaction energy (eV) | kind |
|---|---|---|---|
| C=O.C[O+](C)CCN | 0.56 ± 0.02 | -0.30 ± 0.02 | substitution at carbon |

---

**CC#[O+].NCc1ccco1**

| product | barrier (eV) | reaction energy (eV) | kind |
|---|---|---|---|
| CC(=O)[NH2+]Cc1ccco1 | 0.18 ± 0.03 | -1.48 ± 0.03 | addition |
| C=C=O.NCC1=[O+]C=CC1 | 0.83 ± 0.03 | 0.41 ± 0.03 | hydrogen transfer between molecules |
| C=C=O.NCC1=CCC=[O+]1 | 0.95 ± 0.03 | 0.64 ± 0.03 | hydrogen transfer between molecules |

---

**C=CCCN.[NH4+]**

| product | barrier (eV) | reaction energy (eV) | kind |
|---|---|---|---|
| C=CC.C=[NH2+].N | 0.95 ± 0.02 | 0.67 ± 0.02 | loss of ammonia |

---

**CS(=O)(=O)/C=C/C=O.[BH4-]**

| product | barrier (eV) | reaction energy (eV) | kind |
|---|---|---|---|
| B.CS(=O)(=O)C/C=C/[O-] | 0.56 ± 0.03 | 0.47 ± 0.03 | hydrogen transfer between molecules |
| B.C.O=C/C=C/S(=O)[O-] | 1.75 ± 0.03 | 0.46 ± 0.03 | loss of methane |
| C=CS(C)(=O)=O.[BH3-]C=O | 2.43 ± 0.03 | -0.36 ± 0.03 |  |